Computed reactant, transition state and product (gas phase, electronic energies; ±0.8 kcal/mol)

COC(C)CC(=O)ON1CC1 → C1=NC1.COC(C)CC(=O)O

Reactant (Å):
C -0.8 -1.8 -1.9
O -1.1 -1.5 -0.6
C -1.8 -0.3 -0.4
C -2.3 -0.2 1.0
C -0.9 0.9 -0.9
C 0.5 0.8 -0.3
O 1.4 0.4 -0.9
O 0.5 1.2 1.0
N 1.7 1.1 1.8
C 2.5 -0.0 1.6
C 3.0 1.4 1.2
H -0.5 -2.9 -1.9
H -0.1 -1.2 -2.4
H -1.7 -1.8 -2.5
H -2.7 -0.3 -1.1
H -2.8 0.7 1.2
H -1.4 -0.3 1.7
H -2.9 -1.1 1.2
H -0.8 1.0 -1.9
H -1.4 1.8 -0.5
H 2.3 -0.7 0.8
H 2.9 -0.4 2.6
H 3.6 2.0 1.9
H 3.0 1.5 0.2

Transition state (Å), 37 kcal/mol above it:
C -0.8 -2.2 -1.4
O -1.1 -1.5 -0.2
C -1.8 -0.2 -0.4
C -2.2 0.2 1.0
C -0.9 0.8 -1.1
C 0.4 1.0 -0.5
O 1.5 0.5 -1.1
O 0.5 1.7 0.6
N 1.7 0.8 1.8
C 2.5 -0.1 1.2
C 3.0 1.3 1.5
H -0.5 -3.2 -1.1
H -0.1 -1.7 -2.0
H -1.8 -2.3 -2.0
H -2.7 -0.4 -1.0
H -2.8 1.2 0.9
H -1.4 0.4 1.6
H -2.9 -0.5 1.4
H -0.8 0.5 -2.2
H -1.4 1.7 -1.1
H 2.2 0.1 -0.1
H 2.7 -1.1 1.5
H 3.6 1.5 2.4
H 3.1 2.0 0.7

Product (Å), at -21 kcal/mol:
C -0.2 -2.1 -1.3
O -0.6 -1.3 -0.2
C -1.5 -0.2 -0.7
C -2.1 0.3 0.6
C -0.8 0.8 -1.5
C 0.5 1.3 -0.8
O 1.6 0.6 -1.2
O 0.5 2.2 0.0
N 1.4 0.2 3.3
C 1.4 -0.2 2.1
C 2.5 0.7 2.3
H 0.3 -3.0 -0.9
H 0.5 -1.6 -2.0
H -1.1 -2.5 -1.9
H -2.3 -0.7 -1.3
H -2.8 1.1 0.4
H -1.3 0.8 1.2
H -2.6 -0.4 1.2
H -0.5 0.4 -2.5
H -1.4 1.6 -1.7
H 2.3 1.0 -0.6
H 0.8 -0.8 1.4
H 3.5 0.4 2.6
H 2.4 1.8 2.1

Changing bonds at start, saddle and product (Å; atoms numbered as listed): O8–N9 1.45, 1.95, 3.88; C10–H21 1.08, 1.25, 3.08; O7–H21 2.29, 1.32, 0.97


CC(/C(=C/F)ON)C(C)(C)F → C=C(C)C(C)/C(=C/F)ON.F (loss of hydrogen fluoride)

Reactant (Å):
C -1.4 -0.5 -1.4
C -0.4 0.4 -0.7
C -0.7 0.6 0.7
C -0.9 1.8 1.2
F -1.1 2.0 2.6
O -0.6 -0.5 1.5
N -1.7 -0.6 2.4
C 1.1 -0.1 -1.0
C 2.1 0.8 -0.4
C 1.3 -1.5 -0.7
F 1.2 0.1 -2.4
H -1.2 -0.7 -2.4
H -2.4 -0.0 -1.3
H -1.5 -1.5 -0.9
H -0.4 1.4 -1.2
H -0.9 2.7 0.7
H -1.8 -1.6 2.5
H -1.4 -0.3 3.3
H 3.1 0.6 -0.7
H 1.9 1.9 -0.5
H 2.1 0.7 0.7
H 1.2 -1.7 0.3
H 2.4 -1.8 -1.0
H 0.7 -2.2 -1.3

Transition state (Å), 58 kcal/mol above it:
C -1.5 -0.6 -1.1
C -0.4 0.4 -0.6
C -0.6 0.6 0.9
C -0.7 1.9 1.4
F -0.9 2.1 2.7
O -0.5 -0.5 1.7
N -1.7 -0.5 2.6
C 1.0 -0.2 -0.8
C 2.1 0.8 -0.6
C 1.3 -1.5 -0.8
F 0.9 -0.2 -2.8
H -1.3 -0.8 -2.1
H -2.5 -0.1 -1.0
H -1.6 -1.5 -0.5
H -0.4 1.3 -1.1
H -0.8 2.7 0.8
H -1.8 -1.5 2.7
H -1.4 -0.2 3.5
H 3.0 0.4 -1.1
H 1.9 1.8 -1.1
H 2.3 1.0 0.4
H 0.5 -2.2 -0.5
H 2.3 -1.8 -0.6
H 1.2 -1.3 -2.0

Product (Å), at 12 kcal/mol:
C -1.5 -0.6 -0.9
C -0.4 0.3 -0.4
C -0.6 0.6 1.0
C -0.8 1.9 1.4
F -0.9 2.2 2.7
O -0.5 -0.4 1.9
N -1.6 -0.5 2.8
C 1.0 -0.3 -0.6
C 2.1 0.7 -0.4
C 1.3 -1.6 -1.0
F 0.8 -0.2 -3.7
H -1.4 -0.9 -2.0
H -2.5 -0.1 -0.8
H -1.5 -1.6 -0.3
H -0.4 1.2 -1.0
H -0.9 2.7 0.8
H -1.6 -1.5 3.0
H -1.2 -0.0 3.6
H 3.1 0.2 -0.5
H 2.1 1.5 -1.2
H 2.1 1.1 0.6
H 0.5 -2.3 -1.1
H 2.3 -1.9 -1.1
H 1.0 -0.5 -2.8

Changing bonds at start, saddle and product (Å; atoms numbered as listed): C8–F11 1.41, 2.05, 3.05; C10–H24 1.09, 1.26, 2.16; F11–H24 2.57, 1.37, 0.93


CONC(OC)SC(=O)O → CONC(S)OC.O=C=O (loss of carbon dioxide)

Reactant (Å):
C -1.7 2.6 -0.3
O -1.7 1.3 0.3
N -0.3 1.0 0.8
C 0.2 -0.1 0.0
O 0.5 0.4 -1.2
C 0.6 -0.6 -2.2
S 1.7 -0.7 0.8
C 0.9 -1.9 1.9
O -0.2 -2.0 2.0
O 1.8 -2.6 2.6
H -1.5 3.3 0.5
H -2.7 2.7 -0.6
H -1.0 2.6 -1.1
H -0.5 0.7 1.7
H -0.5 -0.9 -0.1
H 0.9 -0.1 -3.2
H -0.4 -1.0 -2.4
H 1.3 -1.4 -2.0
H 2.7 -2.4 2.4

Transition state (Å), 41 kcal/mol above it:
C -1.2 2.7 0.5
O -1.3 1.3 0.8
N 0.0 0.8 1.0
C 0.2 -0.2 -0.1
O 0.4 0.5 -1.3
C 0.2 -0.3 -2.4
S 1.7 -1.2 0.3
C 0.7 -2.7 1.4
O 0.1 -3.6 0.8
O 1.0 -2.3 2.5
H -0.7 3.3 1.2
H -2.2 3.0 0.4
H -0.7 2.8 -0.5
H 0.0 0.3 1.9
H -0.6 -0.9 -0.2
H 0.3 0.3 -3.3
H -0.8 -0.8 -2.4
H 1.0 -1.1 -2.4
H 1.6 -1.3 1.9

Product (Å), at -12 kcal/mol:
C -1.4 2.2 0.8
O -1.3 0.8 0.9
N 0.1 0.5 1.0
C 0.5 -0.2 -0.2
O 0.5 0.7 -1.3
C 0.6 0.1 -2.5
S 2.0 -1.1 0.1
C -0.3 -2.8 2.0
O -0.6 -3.3 1.0
O -0.1 -2.2 3.0
H -1.0 2.7 1.6
H -2.5 2.4 0.7
H -1.0 2.6 -0.1
H 0.2 -0.1 1.8
H -0.3 -1.0 -0.5
H 0.6 0.9 -3.3
H -0.3 -0.5 -2.7
H 1.4 -0.6 -2.7
H 2.7 -0.0 0.5

Bond lengths, start to saddle to product (Å; atoms in order): S7–C8 1.78, 2.12, 3.48; O10–H19 0.96, 1.32, 4.39; S7–H19 2.49, 1.57, 1.34